Computed barriers and reaction energies (gas phase, electronic energies; reactants and products apart; from a machine-learned potential)

reactant: C/N=[C:1](/[C@@H](N)[C@@H](C)O[NH:3]C)[Cl:2]
product: C/N=[C:1]1/[C@@H](N)[C@@H](C)O[N:3]1C.[ClH:2]
bonds: broken C1–Cl2, N3–H4; formed C1–N3, Cl2–H4
reaction energy: 0.22 ± 0.03 eV
barrier: 0.92 ± 0.03 eV

reactant: C/N=C(\Cl)[C@@H](N)[C@@H](C)[O:1][NH:2][CH3:3]
product: C/N=C(\Cl)[C@@H](N)[C@@H](C)[OH:1].[NH:2]=[CH2:3]
bonds: broken O1–N2, C3–H4; formed O1–H4
reaction energy: -0.66 ± 0.03 eV
barrier: 2.65 ± 0.03 eV

reactant: CNO[C@H](C)[C@H:2](N)/C(Cl)=[N:1]/C
product: CNOC(C)/[C:2](N)=C(/Cl)[NH:1]C
bonds: broken C2–H3; formed N1–H3
reaction energy: 0.22 ± 0.03 eV
barrier: 3.04 ± 0.03 eV

reactant: C/N=C/[CH:2]=[CH2:1].CC1(F)C(=[S:4])[NH:3]1
product: C/N=C/[C@H:2]([CH3:1])[S:4]C1=[N:3][C@@]1(C)F
bonds: broken N3–H5; formed C1–H5, C2–S4
reaction energy: -1.07 ± 0.03 eV
barrier: 1.03 ± 0.03 eV

reactant: C/N=C/[CH:2]=[CH2:1].CC1(F)C(=[S:4])[NH:3]1
product: C/N=C/[CH2:2][CH2:1][S:4]C1=[N:3]C1(C)F
bonds: broken N3–H5; formed C1–S4, C2–H5
reaction energy: -1.10 ± 0.03 eV
barrier: 1.06 ± 0.03 eV

reactant: C/N=C/[CH:2]=[CH2:1].CC1(F)C(=[S:4])[NH:3]1
product: C/N=C/[C@@H:2]([CH3:1])[S:4]C1=[N:3][C@@]1(C)F
bonds: broken N3–H5; formed C1–H5, C2–S4
reaction energy: -1.07 ± 0.03 eV
barrier: 1.08 ± 0.03 eV

reactant: C=C/[CH:1]=[N:2]/C.CC1(F)C(=[S:4])[NH:3]1
product: C=C[CH2:1][N:2](C)[S:4]C1=[N:3]C1(C)F
bonds: broken N3–H5; formed C1–H5, N2–S4
reaction energy: -0.19 ± 0.03 eV
barrier: 1.66 ± 0.03 eV

reactant: C/[N:2]=C/C=[CH2:1].CC1(F)C(=[S:4])[NH:3]1
product: CC1(F)C([S:4][N:2](C)/C=C\[CH3:1])=[N:3]1
bonds: broken N3–H5; formed C1–H5, N2–S4
reaction energy: -0.39 ± 0.03 eV
barrier: 1.70 ± 0.09 eV

reactant: C/[N:2]=C/C=[CH2:1].FC1([CH3:3])NC1=S
product: C[NH:2]/C=C\[CH2:1][CH2:3]C1(F)NC1=S
bonds: broken C3–H4; formed C1–C3, N2–H4
reaction energy: -0.69 ± 0.03 eV
barrier: 1.90 ± 0.03 eV